Calculated barriers (gas phase, no zero-point energy; relative to separate molecules; ±0.03 eV)

From C=C1NSC1=O.NBCN=O

| product | barrier (eV) |
|---|---|
| C=C1C(=O)S[NH+]1[BH-](N)CN=O | -0.07 |
| CC1(O/N=C/BN)NSC1=O | 1.21 |
| C=C1NSC1(O)O/N=C\BN | 1.36 |
| O=NCBNCC1=C(O)SN1 | 1.96 |
| NB(CN=O)CC1=C(O)SN1 | 2.04 |